Retro-[2+2] cycloaddition, calculated barrier and reaction energy (gas phase, no zero-point energy; products apart; closed-shell steps only)

(barrier, reaction energy; eV)
O=C(F)/N=C1/C[C@@H]2OP[C@H]12 | O=C(F)/N=C1\C=CC1.O=P | 1.80 ± 0.03 | 0.96 ± 0.03
O=C1O[C@@H](O)N[C@H]2CON12 | C=O.O=C1N=CNC(O)O1 | 1.80 ± 0.09 | -1.49 ± 0.03
C[C@@H]1OCN1[C@H](Cl)CN | C/C=N/C(Cl)CN.C=O | 2.18 ± 0.03 | 0.23 ± 0.03
N#C[SiH]1C(=O)N=C1Br | N#CBr.N#C[SiH]=C=O | 1.62 ± 0.02 | 1.06 ± 0.02
CCC1(CNN)CCS1 | C=C.CCC(=S)CNN | 2.89 ± 0.03 | 1.14 ± 0.03
N[C@@]1(OCCl)ON[C@@H]1CC=O | N=CCC=O.NC(=O)OCCl | 2.01 ± 0.09 | -2.04 ± 0.03